Loss of ammonia: 12 computed examples (gas phase, no zero-point energy; products apart; closed-shell steps only; ±0.5 kcal/mol)

reaction energy in kcal/mol
NC(O)C=C(O)O | N.O=C(O)/C=C/O | -4.0
CO/C(N)=C/CN | C=CC(=N)OC.N | 4.8
CS/C(C)=C(\C(C)C)C(N)O | CS/C(C)=C(/C=O)C(C)C.N | 4.9
NC(O)C=C(O)O | N.O=CC=C(O)O | -2.2
C/C(=N/O)C(N)N | C/C(C=N)=N/O.N | 11.7
C/C(N)=C/C(O)(F)CNCN | C=NCC(O)(F)/C=C(/C)N.N | 11.1
NCC1CNC1=O | C=C1CNC1=O.N | 18.6
CC/C(=N\C)C(C)N | C=C/C(CC)=N/C.N | 14.9
C=C1C(=S)CCCC1(N)C=O | C=C1C(=S)CCC=C1C=O.N | 8.4
BCOC(CCN)OC | BCOC(C=C)OC.N | 16.2
C[C@@H](CN)[C@@H](N)O | C=C(C)C(N)O.N | 16.7
CO[C@@H](Br)[C@H](SC)[C@H](C)N | C=C[C@@H](SC)[C@H](Br)OC.N | 21.0